Isomers, calculated energies in kcal/mol (gas phase, electronic energies; best shapes found; machine-learned potential)

| isomer | energy |
|---|---|
| C/C=C\C=[OH+] | 0.0 |
| C=CC1C[OH+]1 | 31.8 ± 0.2 |
| C[CH+]C1CO1 | 44.4 ± 0.2 |

---

| isomer | energy |
|---|---|
| CN(C)COC(=S)CC=O | 0.0 |
| CN(C)CO/C(S)=C\C=O | 10.2 ± 0.7 |
| CN(C)COC1=CC(O)S1 | 19.9 ± 0.7 |
| CN(C)[C]OC(=S)CCO | 24.6 ± 0.7 |